Calculated reactions (electronic energies, gas phase; from a machine-learned potential, ±0.6 kcal/mol)

N=C1CCC2=C1[S:1][CH2:2]2 → N=C1CCC(=[CH2:2])C1=[S:1] (ring opening): broken S1–C2; barrier 26.6 kcal/mol; ΔE -12.8 kcal/mol

C1CC(=[NH:1])C2=C1[CH2:2]S2 → C1CC2=[CH:2]SC2=C1[NH2:1] ([1,5] hydrogen shift): broken C2–H3; formed N1–H3; barrier 78.0 kcal/mol; ΔE 6.9 kcal/mol

C1SC2=C1[CH2:2]CC2=[NH:1] → C1SC2=C([NH2:1])C[CH:2]=C12 ([1,5] hydrogen shift): broken C2–H3; formed N1–H3; barrier 85.5 kcal/mol; ΔE 4.8 kcal/mol

C1SC2=C1C[CH2:2]C2=[NH:1] → C1SC2=C1C[CH:2]=C2[NH2:1] (rearrangement): broken C2–H3; formed N1–H3; barrier 86.0 kcal/mol; ΔE 5.9 kcal/mol

C1SC2=C1C[CH2:3][C:2]2=[NH:1] → C1SC([C:2]#[N:1])=C1C[CH3:3] (rearrangement): broken N1–H4, C2–C3; formed C3–H4; barrier 92.7 kcal/mol; ΔE -7.9 kcal/mol